Isomers, calculated energies in kcal/mol (gas phase, electronic energies; best shapes found; ±0.7 kcal/mol)

isomer,energy
CC(=O)C(C)COC(N)=O,0.0
CC(=O)[C@H](C)[C@@H](O)C(N)=O,0.9
CC(=O)[C@H](C)[C@@H](O)C(=N)O,18.8
CC(=O)/C(C)=C\C(N)(O)O,23.4
CC(=O)[C@H](C)[C@H]1O[C@@]1(N)O,35.9
C/C(O)=C(/C)[C@H]1O[C@@]1(N)O,45.8

isomer,energy
[C-]#[N+]NC[Si](Cl)(Cl)C(=C)F,0.0
C=C(F)[Si]1(Cl)CNN=C1Cl,1.3
C=C(F)[Si@]1(Cl)CN=N[C@H]1Cl,10.7
C[C@]1(F)[C@]2(Cl)N=NC[Si@]12Cl,35.4